Calculated relative energies of isomers, eV (gas phase, electronic energies; best shapes found; ±0.03 eV)

| isomer | energy |
|---|---|
| CC1=C([Si](C)(C)O)CN1 | 0.00 |
| C=C(C(C)=N)[SiH](C)CO | 1.57 |
| CC1=C([SiH](C)CO)CN1 | 2.29 |
| C[C@@H]1NC[C@@]12OC[Si@H]2C | 2.77 |
| C=C1[NH2+]C[C-]1[SiH](C)CO | 4.17 |

---

| isomer | energy |
|---|---|
| CC(=O)Nc1ccc(F)cc1 | 0.00 |
| C=C(O)Nc1ccc(F)cc1 | 1.10 |
| C[C@@H]1N=C2C=CC(F)=C[C@H]2O1 | 1.82 |

---

| isomer | energy |
|---|---|
| Cc1c(Br)cccc1CO | 0.00 |
| COCc1cccc(Br)c1 | 0.51 |
| COCC1=C=CC=C(Br)C1 | 3.77 |

---

| isomer | energy |
|---|---|
| C=C=C(C)C(CN)N=C=O | 0.00 |
| CC#CCC(=O)/N=C\CN | 0.54 |
| CC#CC/C(O)=N/C=C/N | 0.71 |

---

| isomer | energy |
|---|---|
| CCC(C)(OC=S)C(C)C | 0.00 |
| CC[C@@](C)(O)[C@@H](C)CC=S | 0.06 |
| CC[C@@](C)(O)[C@@H](C)/C=C/S | 0.09 |

---

| isomer | energy |
|---|---|
| CC[C@@H]1[C@H](CF)N1CO | 0.00 |
| CC[C@@H]1[C@@H](C)OCN1F | 0.77 |
| CCC1CCOCN1F | 0.78 |
| C=CC(CC)N(F)CO | 1.47 |

---

| isomer | energy |
|---|---|
| COC1COC(C)=N1 | 0.00 |
| CC1=NCCOCO1 | 0.22 |
| COC/C=N\C(C)=O | 0.49 |
| CO/C=C/N=C(/C)O | 0.58 |
| C=C(O)/N=C\COC | 1.27 |

---

| isomer | energy |
|---|---|
| C#CCc1ccc(CO)cc1 | 0.00 |
| C#CCC1=CCC2(C=C1)CO2 | 1.78 |
| C=C=CC1C=C=CC=C1CO | 3.30 |

---

| isomer | energy |
|---|---|
| N=C1CC(=O)NCO1 | 0.00 |
| C=NC(=O)CC(N)=O | 0.10 |
| C=NC(=O)/C=C(\N)O | 0.50 |
| C=NC(=O)CC(=N)O | 0.66 |
| C=C(N)OCN=C=O | 0.85 |

---

| isomer | energy |
|---|---|
| O=C/C=C/C=C(/F)Br | 0.00 |
| O=C/C=C\C=C(\F)Br | 0.10 |
| O=CCC=C=C(F)Br | 1.05 |
| F/C(Br)=C/C1C=CO1 | 1.36 |